Computed barriers and reaction energies (electronic energies, gas phase; products apart; closed-shell steps only; machine-learned potential, ±0.8 kcal/mol)

N#Cc1ccc(/[CH:1]=[N:2]/[NH2:3])cc1 → N#Cc1ccc([C:1]#[N:2])cc1.[NH3:3] (loss of ammonia): broken C1–H4, N2–N3; formed N3–H4; barrier 60.6 kcal/mol; reaction energy -15.1 kcal/mol

N#Cc1ccc(/[CH:1]=N/[NH2:2])cc1 → N#Cc1ccc([CH2:1]N=[NH:2])cc1 ([1,3] hydrogen shift): broken N2–H3; formed C1–H3; barrier 69.1 kcal/mol; reaction energy 10.1 kcal/mol